Isomers by computed energy, kcal/mol (gas phase, no zero-point energy; best shapes found)

C=C1CCC(CC)N1C#CN  0.0
CCC1CCC2=[N+]1[C-]=C(N)C2  5.3 ± 0.8
C=C1CCC(CC)N1[C]C=N  12.5 ± 0.8

---

C/N=C/[C@H]1N[C@@H]1C  0.0
CN/C=C1\NC1C  17.4 ± 0.5
C/C=C([NH-])\C=[NH+]/C  28.4 ± 0.5

---

C#C[C@H](C)C[C@H](C)C=O  0.0
C#CC(C)C/C=C/OC  19.0 ± 0.4
C=CC(C=C=CC)OC  21.5 ± 0.4

---

C=C(N)/C(C)=N\OCO  0.0
C=C(N)C(=C)NOCO  9.6 ± 0.6
NC1=C(NOCO)CC1  18.6 ± 0.6
C=C([NH-])/C(C)=[NH+]/OCO  49.0 ± 0.6